Calculated reaction path (electronic energies, gas phase; ±2 kJ/mol)

[N-]=[N+]=CCBr → C=C/N=N\Br ([1,4] shift of a group)

Reactant (Å):
C 0.41 -0.57 0.22
C -0.82 -0.02 -0.37
N 1.50 0.15 0.17
N 2.44 0.77 0.08
Br -1.85 1.15 0.87
H 0.44 -1.41 0.89
H -0.63 0.60 -1.23
H -1.52 -0.81 -0.62

Transition state (Å), 107 kJ/mol above it:
C 0.40 -0.84 0.08
C -0.70 -0.32 -0.52
N 1.41 0.08 0.21
N 1.63 1.17 0.41
Br -0.99 1.91 0.89
H 0.51 -1.74 0.65
H -0.64 0.50 -1.21
H -1.63 -0.88 -0.50

Product (Å), at +60 kJ/mol:
C 0.29 -0.79 0.13
C -0.75 -0.52 -0.64
N 1.35 0.13 0.30
N 1.41 1.27 0.56
Br -0.45 2.34 0.95
H 0.49 -1.74 0.61
H -0.86 0.44 -1.12
H -1.51 -1.27 -0.78

Changing bonds at start, saddle and product (Å; atoms numbered as listed): C2–Br5 1.99, 2.66, 3.28; N4–Br5 4.38, 2.76, 2.18


CO[SiH]1COC(=O)NS1 → CO[SiH]1COC(O)=NS1 ([1,3] hydrogen shift)

Reactant (Å):
C 0.63 -2.80 0.12
O 0.93 -1.41 0.12
Si -0.01 -0.29 0.82
C 0.88 1.34 0.57
O 0.02 2.47 0.33
C -0.72 2.48 -0.79
O -0.96 3.50 -1.38
N -1.15 1.23 -1.23
S -1.87 0.14 -0.09
H 1.49 -3.33 -0.27
H -0.24 -3.00 -0.50
H 0.43 -3.15 1.14
H -0.32 -0.69 2.21
H 1.46 1.63 1.45
H 1.58 1.23 -0.26
H -1.71 1.32 -2.07

Transition state (Å), 187 kJ/mol above it:
C 0.73 -2.79 0.10
O 0.97 -1.39 0.11
Si -0.04 -0.33 0.82
C 0.86 1.31 0.64
O 0.08 2.46 0.20
C -0.74 2.28 -0.80
O -1.04 3.21 -1.62
N -1.38 1.18 -1.19
S -1.92 -0.02 -0.07
H 1.62 -3.27 -0.31
H -0.12 -3.03 -0.54
H 0.55 -3.17 1.10
H -0.31 -0.75 2.21
H 1.30 1.63 1.58
H 1.67 1.18 -0.08
H -1.76 2.19 -1.98

Product (Å), at +47 kJ/mol:
C 0.78 -2.83 0.17
O 1.01 -1.43 0.17
Si -0.01 -0.38 0.89
C 0.78 1.30 0.62
O -0.14 2.34 0.22
C -0.88 2.09 -0.85
O -0.85 3.15 -1.67
N -1.59 1.07 -1.17
S -1.91 -0.14 0.00
H 1.67 -3.31 -0.24
H -0.08 -3.07 -0.46
H 0.60 -3.20 1.17
H -0.23 -0.79 2.29
H 1.24 1.68 1.53
H 1.56 1.22 -0.13
H -1.50 2.97 -2.37

Changing bonds at start, saddle and product (Å; atoms numbered as listed): N8–H16 1.01, 1.33, 2.25; O7–H16 2.40, 1.30, 0.96